Loss of hydrogen cyanide, calculated barrier (electronic energies, gas phase; closed-shell steps only)

(barrier; eV)
- CC(=O)C#CC#CSC=N → C#N.CC(=O)C#CC=C=S: 1.25 ± 0.03
- C=NCC(N)=C=CC → C#N.C=C(N)/C=C/C: 1.78 ± 0.02
- CC(=O)C#CC#CSC=N → C#N.CC(=O)C#CC#CS: 2.47 ± 0.03
- CC#CC(=N)SSC=N → C#N.CC#CC(=N)SS: 2.58 ± 0.03
- C=NC(C)CCF → C#N.CCCCF: 3.42 ± 0.09
- C/C=C/C(F)(CC)OCC=N → C#N.C/C=C/C(F)(CC)OC: 4.55 ± 0.04
- C[C@H]1O[C@@]1(C)C=N → C#N.C[C@H]1O[C@@H]1C: 4.56 ± 0.09